Partners for O=C1C=C(Br)C(=O)O1: lowest calculated barriers found (gas phase, electronic energies; relative to the pair in contact; products in contact; ±0.8 kcal/mol)

| partner | products | barrier (kcal/mol) | reaction energy (kcal/mol) |
|---|---|---|---|
| nitrite | O=NOC1([O-])C=C(Br)C(=O)O1 | 1.1 | 0.5 |
| acetate | CC(=O)OC1C(=O)OC([O-])=C1Br | 2.8 | -1.7 |
| chloride | O=C1C=C(Cl)C(=O)O1.[Br-] | 5.7 | -6.7 |
| borohydride | B.O=C1CC(Br)=C([O-])O1 | 6.4 | -2.5 |
| acetylium | CC(=O)OC(=O)/C(Br)=C\C#[O+] | 15.7 | 13.8 |